Isomers, calculated energies in kcal/mol (gas phase, electronic energies; best shapes found; machine-learned potential, ±0.8 kcal/mol)

C/C(=C\C(O)NC(=O)S)CCl  0.0
C[C@]1(CCl)[C@H]2O[C@]1(S)N[C@@H]2O  31.4
C[C@@]1(CCl)C(S)=[NH+][C@H](O)[C@@H]1[O-]  34.1
C[C@]1(CCl)[C@H]2O[C@]1([S-])[NH2+][C@@H]2O  41.6